Isomers, calculated energies in kJ/mol (gas phase, no zero-point energy; best shapes found; machine-learned potential)

isomer,energy
F/C=C/C=C\c1ccc(Cl)cc1,0
FCC=C=Cc1ccc(Cl)cc1,55 ± 4
FC/C=C1/[C@H]2C(Cl)=CC=C3[C@H]2[C@@H]31,363 ± 4

isomer,energy
OCC=C=COc1ccccc1,0
C#C[C@@H](CO)[C@@H]1C=CC=CC1=O,37 ± 2
C#C[C@@H](CO)[C@H]1C=CC=CC1=O,43 ± 2

isomer,energy
C=C/C=C\c1ccco1,0
CC=C=Cc1ccco1,54 ± 2
CC=C=C=C=C/C=C\O,214 ± 2

isomer,energy
CS(=O)CC=C=Cc1ccc(F)cc1,0
C[S+](O)/C=C/[C-]=C\c1ccc(F)cc1,106 ± 4
[CH2-][S+](O)CC=C=Cc1ccc(F)cc1,121 ± 4